Isomers by computed energy, kJ/mol (gas phase, electronic energies; best shapes found; machine-learned potential, ±2 kJ/mol)

isomer,energy
C=C(C)C[C@H]1O[C@@H](C)CCS1,0
C=C(C)CC(=S)OC(C)CC,10
C=C(C)/C=C/OC(C)CCS,70
C=CCCSC(O)CC(=C)C,74
C=C(C)/C=C\OC(C)CCS,74
C=C[C@H](C)O[C@@H](S)CC(=C)C,97
C=C(C)C/C=[O+]/C(C)CC[S-],264

isomer,energy
N#CCCCBr,0
BrC1=NCCC1,23
BrC1C=NCC1,29
C=N/C(Br)=C\C,99
C=C(Br)/N=C\C,109
C=CC(Br)N=C,119
BrCC1=NCC1,119
BrC1=[NH+][CH-]CC1,185

isomer,energy
C=C1CSC(=C)N1C,0
C#CN(C)C(=C)SC,185
CSC1=[N+](C)[C-]=CC1,201

isomer,energy
NCC(F)CSN,0
NSCC(N)CF,5
NCC(CF)SN,14
NS[C-](C[NH3+])CF,150

isomer,energy
C/C=N\C(N)=O,0
CC(N)N=C=O,6
NC1=NCCO1,28
C=C/N=C(/N)O,55
C/C=N\C(=N)O,61

isomer,energy
N=C(C=C=NCCBr)CO,0
N/C(C#CNCCBr)=C\O,56
NC(=C=C=NCCBr)CO,56